Isomers by computed energy, kJ/mol (gas phase, no zero-point energy; best shapes found; machine-learned potential, ±3 kJ/mol)

| isomer | energy |
|---|---|
| CBC/C(C=S)=C/C=C/N | 0 |
| CBCC1(/C=C/C=N)CS1 | 12 |
| CBCC1(C=C=CN)CS1 | 80 |

| isomer | energy |
|---|---|
| CC(C)=NNC(C)N | 0 |
| C=C(C)NNC(C)N | 44 |
| CC(C)=N[N-]C(C)[NH3+] | 201 |